Easiest reactions found, calculated (gas phase, no zero-point energy; relative to separate molecules)

reaction, barrier, reaction energy (eV)
C=CC(=C)F.CC12O[S+]1[C-]2CF>>C/C([O-])=C(\CF)[S+]1CC=C(F)C1,0.79 ± 0.04,-1.23 ± 0.04
C=CC(=C)F.CC12O[S+]1[C-]2CF>>C[C@]12CC(F)=CC[C@@]1(CF)SO2,1.15 ± 0.04,-1.80 ± 0.04
C=CC(=C)F.CC12O[S+]1[C-]2CF>>C=C(F)[C@H](C)[C@]1(C)OS/C1=C/F,1.72 ± 0.04,-0.76 ± 0.04
C=CC(=C)F.CC12O[S+]1[C-]2CF>>C=C[C@](C)(F)[C@@]1(C)OS/C1=C/F,1.89 ± 0.04,-0.72 ± 0.04
C=C=C=NSS>>C=C(C#N)SS,0.98 ± 0.09,-1.95 ± 0.02